Easiest reactions found, calculated (gas phase, electronic energies; products apart; closed-shell steps only; from a machine-learned potential)

{
  "reactant": "F[C@H]1C[C@H]2S[C@@H]12",
  "reactions_kj_mol": [
    {
      "product": "FC1C=C(S)C1",
      "barrier": 236,
      "reaction_energy": 2,
      "error": 9
    }
  ]
}
{
  "reactant": "CCC(=O)C1=CCC=N1",
  "reactions_kj_mol": [
    {
      "product": "CCC(=O)C1=NCC=C1",
      "barrier": 112,
      "reaction_energy": -8,
      "error": 3,
      "type": "[1,5] hydrogen shift"
    },
    {
      "product": "CCC(=O)C1=NC=CC1",
      "barrier": 115,
      "reaction_energy": -5,
      "error": 3,
      "type": "[1,5] hydrogen shift"
    },
    {
      "product": "C/C=C(/[O-])C1=CCC=[NH+]1",
      "barrier": 265,
      "reaction_energy": 240,
      "error": 3,
      "type": "[1,4] hydrogen shift"
    },
    {
      "product": "O=C1CCC2CCN=C12",
      "barrier": 352,
      "reaction_energy": -13,
      "error": 3
    }
  ]
}
{
  "reactant": "CC1OCCCCC1=O",
  "reactions_kj_mol": [
    {
      "product": "C/C=C(/O)CCCC=O",
      "barrier": 280,
      "reaction_energy": 50,
      "error": 2
    },
    {
      "product": "C/C=C(\\O)CCCC=O",
      "barrier": 286,
      "reaction_energy": 43,
      "error": 2
    },
    {
      "product": "CC1=C(O)CCCCO1",
      "barrier": 296,
      "reaction_energy": 51,
      "error": 2,
      "type": "[1,3] hydrogen shift"
    },
    {
      "product": "C=CC(=O)CCCCO",
      "barrier": 300,
      "reaction_energy": 55,
      "error": 2
    },
    {
      "product": "C=CCOC(C)C(=C)O",
      "barrier": 301,
      "reaction_energy": 123,
      "error": 2
    },
    {
      "product": "C=CCCC(=O)C(C)O",
      "barrier": 311,
      "reaction_energy": 38,
      "error": 2
    },
    {
      "product": "C=CCCOC(C)C=O",
      "barrier": 340,
      "reaction_energy": 110,
      "error": 2
    },
    {
      "product": "C[C@H]1OCCC[C@H]1C=O",
      "barrier": 364,
      "reaction_energy": 15,
      "error": 8
    }
  ]
}
{
  "reactant": "CCCOC(/C=C/Cl)SC",
  "reactions_kj_mol": [
    {
      "product": "C=S.CCCO/C=C\\CCl",
      "barrier": 181,
      "reaction_energy": 110,
      "error": 3
    },
    {
      "product": "CCC=O.CS/C=C/CCl",
      "barrier": 208,
      "reaction_energy": 24,
      "error": 3
    },
    {
      "product": "C#CC(OCCC)SC.Cl",
      "barrier": 342,
      "reaction_energy": 146,
      "error": 3,
      "type": "loss of hydrogen chloride"
    },
    {
      "product": "CS[C@H]1C[C@@H](Cl)CCCO1",
      "barrier": 448,
      "reaction_energy": -68,
      "error": 3
    }
  ]
}
{
  "reactant": "CCCC(N)(O)CF",
  "reactions_kj_mol": [
    {
      "product": "CCCC(=O)CF.N",
      "barrier": 167,
      "reaction_energy": 41,
      "error": 2,
      "type": "loss of ammonia"
    },
    {
      "product": "CCCC(=N)CF.O",
      "barrier": 238,
      "reaction_energy": 54,
      "error": 2,
      "type": "loss of water"
    },
    {
      "product": "CC/C=C(/N)CF.O",
      "barrier": 246,
      "reaction_energy": 71,
      "error": 2,
      "type": "loss of water"
    },
    {
      "product": "CCCC(N)=O.CF",
      "barrier": 327,
      "reaction_energy": 1,
      "error": 2,
      "type": "loss of fluoromethane"
    },
    {
      "product": "CCC.NC(=O)CF",
      "barrier": 346,
      "reaction_energy": -6,
      "error": 2
    }
  ]
}
{
  "reactant": "CCOCC(O)(Cl)CCl",
  "reactions_kj_mol": [
    {
      "product": "CCOCC(=O)CCl.Cl",
      "barrier": 167,
      "reaction_energy": 49,
      "error": 3,
      "type": "loss of hydrogen chloride"
    },
    {
      "product": "CCOCC(Cl)(Cl)CO",
      "barrier": 281,
      "reaction_energy": 26,
      "error": 3
    },
    {
      "product": "C=C.OCC(O)(Cl)CCl",
      "barrier": 291,
      "reaction_energy": 70,
      "error": 3,
      "type": "loss of ethylene"
    },
    {
      "product": "CCOC/C(Cl)=C\\Cl.O",
      "barrier": 332,
      "reaction_energy": 88,
      "error": 3,
      "type": "loss of water"
    },
    {
      "product": "CCO/C=C(/Cl)CCl.O",
      "barrier": 342,
      "reaction_energy": 71,
      "error": 3,
      "type": "loss of water"
    },
    {
      "product": "CCOCC(=O)Cl.CCl",
      "barrier": 383,
      "reaction_energy": 47,
      "error": 3,
      "type": "loss of chloromethane"
    }
  ]
}